Isomers by computed energy, kJ/mol (electronic energies, gas phase; best shapes found; from a machine-learned potential)

C=C(C=O)/C(=C/C)CCC#N  0
C=C=NC(C)C(=C)C(=C)C=O  135 ± 3
CC1C2=NCC(C=O)=C1CC2  220 ± 3
C/C=C1\CCC2=NCC1=CO2  311 ± 3

CC(=O)CC(C)(C)P  0
C[C@@H](O)[C@H]1PC1(C)C  38 ± 2
C/C(O)=C/C(C)(C)P  38 ± 2

CC1SCC(=O)C1(C)C  0
CC1SC=C(O)C1(C)C  46 ± 3
C=CC(C)(C)C(=O)CS  93 ± 3
CCC(C)(C)C(=O)C=S  103 ± 3
CC1(C)[C@]2(C)SC[C@]12O  162 ± 3

C=C/C=C1/CCC=C1O  0
C=C/C=C1\C(O)=CC1C  97 ± 2
C/C=C\C(O)=C1/C=CC1  119 ± 2
C/C=C\C#C/C=C\CO  137 ± 2
C=CC=C=C(O)/C=C\C  139 ± 2
C[C@@H]1C=C(O)C2=C[C@H]2C1  179 ± 2

FCC(=S)C(F)Br  0
FC[C@@]1(F)S[C@@H]1Br  1 ± 2
FCC(F)(Br)C=S  2 ± 2
FC/C(F)=C(/S)Br  10 ± 2
FC/C(F)=C(\S)Br  11 ± 2
C=C(F)C(Br)SF  48 ± 2
FCC1(F)[CH-][S+]1Br  137 ± 2

BC(CO)C(=O)OC  0
[BH3-]C(C=[OH+])C(=O)OC  40 ± 2
[BH3-][C@@H]1/C(=[O+]/C)O[C@H]1O  182 ± 2

CN[C@@H]1CC2=NCS[C@H]21  0
CNC1=C2SCNC2C1  27 ± 3
C=N[C@@H]1C[C@@H](NC)C1=S  60 ± 3

CCC1(C)NCON1  0
CC/C(C)=N/CON  48 ± 2
C/C=C(\C)NCON  62 ± 2
CC/C(C)=N/[CH-]O[NH3+]  311 ± 2

C=C1[SiH2]CN=CC1C  0
C=CC1(C)C=NC[SiH2]1  6 ± 2
C[C@@H]1[C@@H]2N=C[SiH2][C@]12C  22 ± 2
C=C1[SiH2]CN2CC12C  61 ± 2
C=C1[SiH2]CN[C]C1C  143 ± 2
C=N[C@@H]1CC(=[SiH2])[C@H]1C  192 ± 2

CC[C@@]1(C)C(=N)S[C@H]1/C=N/C  0
CCC1(C)C=CN(C)N=C1S  10 ± 3
CCC1(C)C=CN(C)NC1=S  13 ± 3